Easiest computed reactions found for CS(=O)c1ccco1, by partner (gas phase, electronic energies; relative to separate molecules; from a machine-learned potential, ±0.7 kcal/mol)

ozone: CS(=O)C12OC=CC1OOO2, barrier 6 kcal/mol, ΔE -47 kcal/mol
phosphaethene: CS(=O)C12C=CC(CP1)O2, barrier 8 kcal/mol, ΔE -23 kcal/mol
nitrone: CN1CC2C=COC2(S(C)=O)O1, barrier 18 kcal/mol, ΔE -25 kcal/mol
1,3-butadiene: C=CC1CC2C=CC1(S(C)=O)O2, barrier 23 kcal/mol, ΔE -13 kcal/mol
methylborane: CBC1(S(C)=O)C=CCO1, barrier 26 kcal/mol, ΔE -18 kcal/mol
methyl vinyl ether: COC1CC2(S(C)=O)C=CC1O2, barrier 28 kcal/mol, ΔE -13 kcal/mol
hydrogen chloride: CS(=O)C1(Cl)C=CCO1, barrier 32 kcal/mol, ΔE -4 kcal/mol
hydroxyborane: BOC1C=CO[C-]1[S+](C)O, barrier 36 kcal/mol, ΔE 32 kcal/mol
phosphine: CS(=O)C1(P)C=CCO1, barrier 43 kcal/mol, ΔE -8 kcal/mol